Isomers by computed energy, kcal/mol (gas phase, no zero-point energy; best shapes found; machine-learned potential, ±0.6 kcal/mol)

C#CC(=N)C(C)C  0.0
CC(C)C#CC=N  0.6
CC(C)C1=C2[CH-][NH+]21  95.3

---

CC12CCC=C1CNCO2  0.0
C=NC/C=C\CCC(C)=O  18.2
C=NCOC1(C)C=CCC1  19.7

---

CCSC#CC(C)O  0.0
CCS/C=C1/OC1C  4.3
C/C=[S+]\[C-]=C\C(C)O  32.7

---

CCN1CC(Cl)=CB1C  0.0
CCN1BCC=C(Cl)C1  9.4
CC[NH+]1[BH-]=CC=C(Cl)C1  44.6